Reactions found by calculation (gas phase, electronic energies; reactants and products apart; closed-shell steps only)

C(=[O:3])[OH:4].C/[CH:2]=[CH:1]\CF>>C[CH2:2][CH:1](CF)[O:3]C=[O:4]
broken O4–H5; formed C1–O3, C2–H5
activation energy 38.2 ± 0.6 kcal/mol   reaction energy -17.2 ± 0.6 kcal/mol

FC/[CH:1]=C\[CH3:2].O[CH:4]=[O:3]>>O[CH:4]([CH:1](C=[CH2:2])CF)[OH:3]
broken C2–H5; formed C1–C4, H5–O3
activation energy 40.0 ± 0.6 kcal/mol   reaction energy -2.5 ± 0.6 kcal/mol

C/[CH:1]=C\[CH2:2]F.O[CH:4]=[O:3]>>C[CH:1](/C=[CH:2]\F)[CH:4](O)[OH:3]
broken C2–H5; formed C1–C4, H5–O3
activation energy 43.9 ± 0.6 kcal/mol   reaction energy -2.7 ± 0.6 kcal/mol

* * *

C=[C:1]([O:2][CH3:3])[O:4]COC>>C=[C:1]=[O:2].COC[O:4][CH3:3]
broken C1–O4, O2–C3; formed C3–O4
activation energy 73.3 ± 0.3 kcal/mol   reaction energy +8.6 ± 0.3 kcal/mol

COCOC(=[CH2:1])[O:2][CH3:3]>>COCOC([CH2:1][CH3:3])=[O:2]
broken O2–C3; formed C1–C3
activation energy 74.3 ± 0.3 kcal/mol   reaction energy -38.5 ± 0.3 kcal/mol

COC[O:3][C:2](OC)=[CH2:1]>>COC[OH:3].CO[C:2]#[CH:1]
broken C1–H4, C2–O3; formed O3–H4
activation energy 83.9 ± 0.3 kcal/mol   reaction energy +41.9 ± 0.3 kcal/mol

* * *

C/C(=[CH:1]\CN)[CH:2]1[CH2:3][CH2:4]1>>C/C([CH2:1]CN)=[CH:2]/[CH:4]=[CH2:3]
broken C2–C3, C4–H5; formed C1–H5
activation energy 64.1 ± 2.1 kcal/mol   reaction energy -10.3 ± 0.6 kcal/mol

C/C(C1CC1)=[CH:1]\[CH2:2][NH2:3]>>CC(C1CC1)=[CH2:1].[CH2:2]=[NH:3]
broken C1–C2, N3–H4; formed C1–H4
activation energy 102.2 ± 0.6 kcal/mol   reaction energy +21.1 ± 0.6 kcal/mol